Easiest reactions found, calculated (electronic energies, gas phase; products apart; closed-shell steps only; machine-learned potential, ±0.6 kcal/mol)

Start: C/C(F)=C(\O)C(C)C
1. CC(C)C(=O)C(C)F; barrier 60 kcal/mol; ΔE -13 kcal/mol
2. CC(F)=C=O.CCC; barrier 93 kcal/mol; ΔE 31 kcal/mol
Start: COC1=NCN(C)CC1
1. CN1CCC(=O)N(C)C1; barrier 57 kcal/mol; ΔE -15 kcal/mol
2. COC1=CC[NH+](C)C[N-]1; barrier 61 kcal/mol; ΔE 44 kcal/mol
3. C=NCCC(N=C)OC; barrier 75 kcal/mol; ΔE 28 kcal/mol
4. C=NC(C/C=N/C)OC; barrier 81 kcal/mol; ΔE 25 kcal/mol